Calculated start, saddle point and product (gas phase, electronic energies; ±0.5 kcal/mol)

C=NC(C)=C=C(C)P → CC1=NC/C1=C(/C)P (ring closure (ring of 4))

Start (Å)
C 1.109 2.329 -0.472
N 1.627 1.532 0.373
C 1.255 0.160 0.307
C 2.377 -0.795 0.581
C 0.011 -0.212 0.088
C -1.239 -0.566 -0.059
C -2.194 -0.718 1.099
P -1.904 -1.045 -1.701
H 1.354 3.382 -0.411
H 0.424 1.995 -1.254
H 3.169 -0.668 -0.157
H 2.029 -1.824 0.554
H 2.805 -0.583 1.560
H -2.596 -1.731 1.132
H -3.038 -0.036 0.985
H -1.697 -0.503 2.041
H -2.866 -0.011 -1.805
H -0.945 -0.376 -2.489

Saddle point (Å), 29 kcal/mol above the start
C 1.039 1.873 -0.860
N 1.626 1.500 0.301
C 1.298 0.211 0.407
C 2.086 -0.795 1.172
C 0.141 0.031 -0.353
C -1.123 -0.363 -0.331
C -1.791 -0.888 0.917
P -2.153 -0.390 -1.840
H 0.641 2.878 -0.958
H 1.310 1.365 -1.776
H 2.944 -1.135 0.594
H 1.481 -1.659 1.435
H 2.465 -0.325 2.079
H -2.167 -1.900 0.757
H -2.643 -0.263 1.185
H -1.097 -0.898 1.756
H -3.041 0.652 -1.477
H -1.336 0.438 -2.637

Product (Å), -13 kcal/mol from the start
C 0.925 1.493 -1.087
N 1.967 1.405 -0.007
C 1.311 0.455 0.590
C 1.694 -0.252 1.838
C 0.189 0.378 -0.361
C -0.929 -0.331 -0.536
C -1.370 -1.409 0.413
P -1.941 -0.131 -2.040
H 0.428 2.461 -1.111
H 1.323 1.249 -2.071
H 1.810 -1.320 1.653
H 0.927 -0.128 2.601
H 2.635 0.152 2.206
H -1.535 -2.348 -0.116
H -2.316 -1.135 0.884
H -0.634 -1.579 1.195
H -3.165 0.147 -1.387
H -1.642 1.224 -2.296

Bond lengths, start to saddle to product (Å; atoms in order): C1–C5 2.82, 2.11, 1.52


C=[O+]C.N#CC#N → C=[O+]C/N=C/C#N (addition)

Start (Å)
C -1.184 -1.987 -0.957
N -0.924 -0.955 -0.508
C -1.497 -3.221 -1.493
N -1.756 -4.256 -1.946
C -0.622 1.333 0.294
O 0.541 1.655 0.008
C 1.650 1.332 0.919
H -0.861 0.884 1.253
H -1.386 1.603 -0.422
H 2.246 0.595 0.396
H 2.192 2.260 1.050
H 1.246 0.952 1.852

Saddle point (Å), 27 kcal/mol above the start
C -0.319 -0.980 -0.475
N -1.256 -0.229 -0.320
C -0.058 -2.295 -0.886
N 0.228 -3.372 -1.209
C -1.138 1.112 0.259
O 0.191 1.531 0.054
C 1.131 0.706 0.492
H -1.397 1.026 1.315
H -1.784 1.800 -0.271
H 0.873 -0.405 -0.137
H 2.113 0.947 0.100
H 1.061 0.359 1.523

Product (Å), 9 kcal/mol from the start
C -0.203 -1.323 -0.923
N -1.017 -0.667 -0.206
C -0.603 -2.578 -1.489
N -0.873 -3.599 -1.964
C -0.858 0.523 0.409
O 0.666 1.157 0.194
C 1.200 1.779 1.111
H -0.924 0.463 1.492
H -1.445 1.321 -0.038
H 0.808 -0.985 -1.141
H 2.189 2.196 0.929
H 0.704 1.913 2.073

Bond lengths, start to saddle to product (Å; atoms in order): C7–H10 1.08, 1.30, 3.59; C1–H10 4.50, 1.37, 1.09; N2–C5 2.44, 1.46, 1.35